Calculated reactions (gas phase, no zero-point energy; closed-shell steps only; machine-learned potential)

# O=C(COC(F)(F)F)OC(=O)CB(O)O
- C=C=O.O=C(COC(F)(F)F)OB(O)O: barrier 1.35 ± 0.05 eV  (loss of ketene)
- O=C(O)COC(F)(F)F.O=C=CB(O)O: barrier 1.53 ± 0.05 eV
- O=C(O)CB(O)OC(=O)COC(F)(F)F: barrier 2.37 ± 0.05 eV

# CC(=O)OC(=O)CCl
- C=C=O.O=C(O)CCl: barrier 1.70 ± 0.02 eV  (loss of ketene)
- CC(=O)O.O=C=CCl: barrier 1.72 ± 0.02 eV  (loss of acetic acid)
- CC(=O)O/C(O)=C\Cl: barrier 3.13 ± 0.02 eV  ([1,3] hydrogen shift)
- CC(=O)CCl.O=C=O: barrier 3.21 ± 0.02 eV  (loss of carbon dioxide)

# C=C(C)[SiH2]CCC(C)=C=O
- C=C1CC[SiH2]C(C)CC1=O: barrier 1.88 ± 0.03 eV
- C=C1CC(=O)C(C)CC[SiH2]1: barrier 2.18 ± 0.03 eV
- C=C[SiH2]C(=C)C.CC#CO: barrier 2.87 ± 0.03 eV

# N#CCCC(=O)OC(=O)CCF
- N#CCCC(=O)O.O=C=CCF: barrier 1.69 ± 0.04 eV
- N#CCCC(=O)O/C(O)=C/CF: barrier 3.36 ± 0.04 eV  ([1,3] hydrogen shift)
- N#CC/C=C(\O)OC(=O)CCF: barrier 3.47 ± 0.04 eV  ([1,3] hydrogen shift)
- N=C=CCC(=O)OC(=O)CCF: barrier 4.09 ± 0.04 eV

# C#CCC(=O)OC(=O)CS(C)=O
- C#CC=C=O.CS(=O)CC(=O)O: barrier 1.61 ± 0.04 eV
- C#CCC(=O)O/C([O-])=C/[S+](C)O: barrier 1.88 ± 0.04 eV  ([1,3] hydrogen shift)
- C#CCC(=O)O/C([O-])=C\[S+](C)O: barrier 1.92 ± 0.04 eV  ([1,3] hydrogen shift)
- C#CCC(=O)OC(=O)C[S+]([CH2-])O: barrier 2.26 ± 0.04 eV  ([1,3] hydrogen shift)
- C#CCC(=O)OC1(O)C[S+]([CH2-])O1: barrier 2.65 ± 0.04 eV
- C#C/C=C(/O)OC(=O)CS(C)=O: barrier 3.02 ± 0.04 eV  ([1,3] hydrogen shift)
- C#CCC(=O)O/C(O)=C/S(C)=O: barrier 3.11 ± 0.04 eV  ([1,3] hydrogen shift)

# CS/C(=C\F)C(C)(C)N
- CC(C)(N)[C@]1(C)S[C@H]1F: barrier 2.99 ± 0.09 eV
- C=C(C)/C(=C/F)SC.N: barrier 3.10 ± 0.03 eV  (loss of ammonia)
- CSC1(CF)NC1(C)C: barrier 3.51 ± 0.03 eV